Easiest reactions found, calculated (gas phase, electronic energies; reactants and products apart; closed-shell steps only; from a machine-learned potential)

{"reactant": "C=C=C(N)N=C.O=C1N(CCO)N2CP12", "reactions_kcal_mol": [{"product": "C=C(/C(N)=N\\C)C1N2N(CCO)C(=O)P12", "reaction_energy": -43.0, "barrier": 51.2, "error": 1.3, "type": "addition"}]}


{"reactant": "C=CC1=C(O)SC1", "reactions_kcal_mol": [{"product": "C/C=C1/CSC1=O", "reaction_energy": -21.9, "barrier": 22.0, "error": 0.5, "type": "[1,5] hydrogen shift"}, {"product": "C=CC(=C)C(O)=S", "reaction_energy": -9.6, "barrier": 24.3, "error": 0.5, "type": "ring opening"}, {"product": "OC12CC=C1CS2", "reaction_energy": 29.1, "barrier": 59.3, "error": 0.5, "type": "ring closure (ring of 4)"}, {"product": "C=CC(=C=O)CS", "reaction_energy": -2.0, "barrier": 65.3, "error": 0.5}]}


{"reactant": "CC12CCC(=N1)CO2", "reactions_kcal_mol": [{"product": "CC1=NC2(CC1)CO2", "reaction_energy": -69.4, "barrier": 2.7, "error": 2.1, "type": "[1,3] shift of a group"}, {"product": "CC1=NC2(CC2)CO1", "reaction_energy": -73.3, "barrier": 19.4, "error": 2.1, "type": "[1,3] shift of a group"}, {"product": "CC12CC=C(CO1)N2", "reaction_energy": -21.8, "barrier": 37.5, "error": 2.1, "type": "[1,3] hydrogen shift"}, {"product": "CC12CCC(=CO1)N2", "reaction_energy": -28.0, "barrier": 40.5, "error": 2.1, "type": "[1,3] hydrogen shift"}]}


{"reactant": "C/N=C(\\C)N1[C@@H](C)[C@@H]1C", "reactions_kcal_mol": [{"product": "C=CC(C)/N=C(/C)NC", "reaction_energy": -10.1, "barrier": 31.5, "error": 0.6}, {"product": "C/C=[N+]([CH-]C)/C(C)=N/C", "reaction_energy": 31.4, "barrier": 49.2, "error": 0.7, "type": "ring opening"}, {"product": "C/N=C(C)/N=C\\C(C)C", "reaction_energy": -10.5, "barrier": 68.3, "error": 2.1}, {"product": "C=CC(C)N/C(C)=N/C", "reaction_energy": -9.9, "barrier": 73.8, "error": 0.6}]}


{"reactant": "C[C@@H]1C[C@@H](C)[C@H](C)CO1", "reactions_kcal_mol": [{"product": "C=CC[C@@H](C)[C@H](C)CO", "reaction_energy": 17.3, "barrier": 70.7, "error": 0.4}]}


{"reactant": "BCS/C=C/N.NC1CC(=S)O1", "reactions_kcal_mol": [{"product": "BCS/C=C/N[C@@]1(S)C[C@H](N)O1", "reaction_energy": -3.5, "barrier": 31.9, "error": 0.9, "type": "addition"}, {"product": "BCS/C=C/NC(=S)CC(N)O", "reaction_energy": -24.4, "barrier": 38.6, "error": 0.9}, {"product": "BCSC[C@@H](N)SC1=C[C@@H](N)O1", "reaction_energy": 5.8, "barrier": 40.1, "error": 0.9, "type": "addition"}]}


{"reactant": "CC(=O)[C@@H]1CC[C@H]1Cl", "reactions_kcal_mol": [{"product": "CC(=O)C1C=CC1.Cl", "reaction_energy": 25.7, "barrier": 64.5, "error": 0.6, "type": "loss of hydrogen chloride"}, {"product": "C=CC(Cl)/C=C(/C)O", "reaction_energy": 8.9, "barrier": 64.9, "error": 2.1}, {"product": "C=C(O)[C@@H]1CC[C@H]1Cl", "reaction_energy": 10.8, "barrier": 69.5, "error": 0.6, "type": "[1,3] hydrogen shift"}, {"product": "C/C(O)=C1/CCC1Cl", "reaction_energy": 11.7, "barrier": 71.5, "error": 0.6, "type": "[1,3] hydrogen shift"}, {"product": "C=C=O.ClC1CCC1", "reaction_energy": 29.9, "barrier": 90.1, "error": 0.6, "type": "loss of ketene"}]}


{"reactant": "C=CC(C)(N)C(=N)SC", "reactions_kcal_mol": [{"product": "C=C[C@@]1(C)N[C@]1(N)SC", "reaction_energy": 18.6, "barrier": 66.6, "error": 0.6}, {"product": "C#C.CS/C(N)=C(\\C)N", "reaction_energy": 41.0, "barrier": 69.5, "error": 0.6, "type": "loss of acetylene"}, {"product": "CC/C=C(/C)N.N=C=S", "reaction_energy": 0.8, "barrier": 83.8, "error": 2.1}, {"product": "C=C.CSC(=N)C(C)=N", "reaction_energy": 17.6, "barrier": 100.8, "error": 0.7, "type": "loss of ethylene"}]}